Computed reactions and their energies (gas phase, electronic energies; relative to separate molecules; ±3 kJ/mol)

CC(C=[CH2:3])=[CH2:2].Cl[SiH2:1]C1CC1 → C/C(=C/[CH3:3])[CH2:2][SiH:1](Cl)C1CC1 (addition): broken Si1–H4; formed Si1–C2, H4–C3; ΔE -138 kJ/mol

CC(C=[CH2:3])=[CH2:2].Cl[SiH2:1]C1CC1 → CC(=C[CH2:3][SiH:1](Cl)C1CC1)[CH3:2] (addition): broken Si1–H4; formed Si1–C3, H4–C2; ΔE -137 kJ/mol

C=C(C)[CH:2]=[CH2:3].Cl[SiH2:1]C1CC1 → C=C(C)[CH2:2][CH2:3][SiH:1](Cl)C1CC1 (addition): broken Si1–H4; formed Si1–C3, H4–C2; ΔE -124 kJ/mol

CC(C=[CH2:3])=[CH2:2].Cl[SiH2:1]C1CC1 → C/C(=C\[CH3:3])[CH2:2][SiH:1](Cl)C1CC1 (addition): broken Si1–H4; formed Si1–C2, H4–C3; ΔE -133 kJ/mol

C=C(C)[CH:2]=[CH2:3].Cl[SiH2][CH:1]1CC1 → C=C(C)[CH2:2][CH2:3][C:1]1([SiH2]Cl)CC1 (addition): broken C1–H4; formed C1–C3, H4–C2; ΔE -88 kJ/mol